[1,3] hydrogen shift: 10 computed examples (gas phase, no zero-point energy; closed-shell steps only)

barrier in kcal/mol
CC/N=C/C(=O)NC>>CC/N=C/C(O)=N\C  53.6 ± 0.6
CC(C=O)C(=O)O>>CC(C=O)=C(O)O  64.0 ± 0.3
CC(=O)CCC(C)C(=O)O>>C=C(O)CCC(C)C(=O)O  70.4 ± 0.4
CC(=O)C(CC=O)C(=O)O>>C=C(O)C(CC=O)C(=O)O  71.4 ± 0.4
C=CN1C(=O)CSC1C>>C=CN1C(O)=CSC1C  72.6 ± 0.6
O=C(O)C(CCCl)C(F)F>>OC(O)=C(CCCl)C(F)F  73.3 ± 0.7
O=C(O)C(CBr)c1ccccc1>>OC(O)=C(CBr)c1ccccc1  73.4 ± 0.8
C=C(C)C(CC#N)C(=O)O>>C=C(C)C(CC#N)=C(O)O  73.7 ± 0.7
CC1CC(N)=NC1=O>>CC1=C(O)N=C(N)C1  78.1 ± 0.6
CC=C=C=CCl>>C/C=C\C#CCl  91.9 ± 0.5